Computed reactions, easiest found (gas phase, no zero-point energy; products in contact; closed-shell steps only; ±3 kJ/mol)

Reactions of CC(=O)/[O+]=C(\C)C(C)Cl

| product | barrier (kJ/mol) | reaction energy (kJ/mol) | kind |
|---|---|---|---|
| C=C(O)C(C)Cl.CC#[O+] | 280 | 63 |  |